Ring closure (ring of 5), calculated barrier and reaction energy (electronic energies, gas phase; closed-shell steps only)

(barrier, reaction energy; kJ/mol)
C/N=C/C(N)C=C=N → C[N+]1=CC(N)C=C1[NH-]: 69 ± 2, 28 ± 2
C=C1C=NN=C1SN=O → [O-]N1CC2=CN=NC2=[S+]1: 110 ± 3, 59 ± 9
C=CC(=O)/C(N)=C(\F)OC → COC1(F)CC=C([O-])C1=[NH2+]: 143 ± 3, -6 ± 3
CC#CO/C(C)=C/C → CC1=[C-][O+]=C(C)C1C: 192 ± 1, 67 ± 1
C=C(C)CC(=O)/C=C(\C)[O-] → CC(=O)C1C[C-](C)CC1=O: 209 ± 2, 160 ± 2
C=CO/C(=C\C)C(C)[SiH3] → C[C@@H]([SiH3])[C-]1[O+]=CC[C@@H]1C: 255 ± 3, 123 ± 9
[SiH3]C/C=C/c1ccco1 → [SiH3]C[C@@H]1C=C2C=C[C@H]1O2: 364 ± 3, 320 ± 3